Easiest reactions found, calculated (electronic energies, gas phase; relative to separate molecules; products in contact; machine-learned potential)

Reactions of C=CC(/C=[NH+]\C(C)=O)[N+](=O)[O-]

| product | barrier (kJ/mol) | reaction energy (kJ/mol) |
|---|---|---|
| C=CC1C=NC(C)=[O+]1.O=NO | 216 ± 3 | -11 ± 3 |

Reactions of S=C=C1NC[C@H]2S[C@@H]12

| product | barrier (kJ/mol) | reaction energy (kJ/mol) |
|---|---|---|
| S[C]C1=NC[C@H]2S[C@@H]12 | 197 ± 2 | +133 ± 2 |
| S=CC1=NC[C@H]2S[C@@H]12 | 235 ± 9 | -56 ± 2 |
| S=C1SC2C=C1NC2 | 240 ± 9 | +186 ± 9 |
| S=C=C1NC=CC1S | 262 ± 3 | +8 ± 2 |

Reactions of O=C1CC2ON12.S=C1N=CCN1

| product | barrier (kJ/mol) | reaction energy (kJ/mol) |
|---|---|---|
| O[C@]1(SC2=NCC=N2)C[C@@H]2ON21 | 16 ± 4 | -41 ± 4 |
| C1NC2=N[C@H]1O[C@@]1(C[C@@H]3ON31)S2 | 152 ± 4 | +137 ± 4 |